Calculated reaction energies (gas phase, no zero-point energy; relative to separate molecules; products apart, ions in contact; closed-shell steps only; ±0.6 kcal/mol)

Reactions of CC(N)=O.[CH2-][S+](C)C
- CC(=N)[O-].C[S+](C)C: ΔE = 1.4 kcal/mol  (hydrogen transfer between molecules)
- [CH2-][S+](C)COC(C)N: ΔE = 14.4 kcal/mol  (addition)

Reactions of C/N=N/[C@@H](F)[C@H](C)O
- CC=O.CN/N=C/F: ΔE = 17.1 kcal/mol  (loss of acetaldehyde)
- CN/N=C(/F)C(C)O: ΔE = 0.3 kcal/mol  ([1,3] hydrogen shift)
- C=NN[C@@H](F)[C@H](C)O: ΔE = -3.9 kcal/mol  ([1,3] hydrogen shift)
- C/N=N/C=C(/C)O.F: ΔE = 1.0 kcal/mol  (loss of hydrogen fluoride)
- C=N/N=C/C(C)O.F: ΔE = 8.6 kcal/mol  (loss of hydrogen fluoride)

Reactions of C[BH-](C)[NH2+]CCC(=O)O
- C.CBNCCC(=O)O: ΔE = -11.4 kcal/mol  (loss of methane)
- C[BH-](C)[NH2+]CC=C(O)O: ΔE = 25.5 kcal/mol  ([1,3] hydrogen shift)
- C=CC(=O)O.CBC.N: ΔE = 41.1 kcal/mol
- CB[NH2+]CCC(C)([O-])O: ΔE = 75.1 kcal/mol  ([1,5] shift of a group)
- C=[NH+][BH-](C)C.CC(=O)O: ΔE = 23.9 kcal/mol  (loss of acetic acid)
- C[BH-]1COC(O)CC[NH2+]1: ΔE = 22.8 kcal/mol
- C[BH-](C)[NH2+]CCO.[C-]#[O+]: ΔE = 27.1 kcal/mol  (loss of carbon monoxide)

Reactions of CCC(C)CCF
- C=CC(C)CC.F: ΔE = 12.0 kcal/mol  (loss of hydrogen fluoride)
- CC1CCCC1.F: ΔE = -2.9 kcal/mol  (loss of hydrogen fluoride)
- C=CCC.CCF: ΔE = 23.1 kcal/mol